Computed reactions, easiest found (electronic energies, gas phase; products apart; machine-learned potential, ±0.6 kcal/mol)

From COC(O)C[Si](C)(C)C
1. CO.C[Si](C)(C)CC=O; activation energy 45 kcal/mol, reaction energy 12 kcal/mol
2. CO.C[Si](C)(C)/C=C/O; activation energy 66 kcal/mol, reaction energy 20 kcal/mol
3. CO/C=C/[Si](C)(C)C.O; activation energy 73 kcal/mol, reaction energy 15 kcal/mol
4. COC=O.C[Si](C)(C)C; activation energy 77 kcal/mol, reaction energy 0 kcal/mol
5. C=[Si](C)C.COC(C)O; activation energy 97 kcal/mol, reaction energy 53 kcal/mol
6. C.C[Si](C)(C)CC(=O)O; activation energy 98 kcal/mol, reaction energy -21 kcal/mol
7. CC[Si](C)(C)CC(O)O; activation energy 108 kcal/mol, reaction energy -7 kcal/mol

From C=C(C)O/C(C)=N/C
1. C=C(C)N(C)C(C)=O; activation energy 43 kcal/mol, reaction energy -17 kcal/mol
2. C/N=C(\C)CC(C)=O; activation energy 67 kcal/mol, reaction energy -13 kcal/mol